Computed reactions and their energies (gas phase, no zero-point energy; reactants and products apart; closed-shell steps only; machine-learned potential)

Reactant: CCC(N)=C=C=C(C)Cl
Product: CCC(=N)C=C=C(C)Cl
Reaction energy: -44 ± 3 kJ/mol

Reactant: CCC(N)=C=C=C(C)Cl
Product: C/C(Cl)=C\C#CN.C=C
Reaction energy: 96 ± 3 kJ/mol

Reactant: CCC(N)=C=C=C(C)Cl
Product: C/C=C(\N)C#CC(C)Cl
Reaction energy: -25 ± 3 kJ/mol

Reactant: CCC(N)=C=C=C(C)Cl
Product: CC(Cl)C#CC1(N)CC1
Reaction energy: 25 ± 3 kJ/mol

Reactant: CCC(N)=C=C=C(C)Cl
Product: C/C=C(\[NH3+])[C-]=C=C(C)Cl
Reaction energy: 233 ± 3 kJ/mol

Reactant: C=CSC1CCCO1
Product: C1=COCC1.CC=S
Reaction energy: 86 ± 2 kJ/mol

Reactant: C=CSC1CCCO1
Product: S=CCC1CCCO1
Reaction energy: -7 ± 2 kJ/mol

Reactant: C=CSC1CCCO1
Product: C=COCCCC=S
Reaction energy: 58 ± 2 kJ/mol

Reactant: C=CSC1CCCO1
Product: O=CCCCCC=S
Reaction energy: -8 ± 2 kJ/mol

Reactant: C=CSC1CCCO1
Product: C=CS/C=C/CCO
Reaction energy: 49 ± 2 kJ/mol

Reactant: C=CSC1CCCO1
Product: C=CCC(O)SC=C
Reaction energy: 40 ± 2 kJ/mol

Reactant: C=CSC1CCCO1
Product: C=CS/C=C\CCO
Reaction energy: 48 ± 2 kJ/mol

Reactant: C=CSC1CCCO1
Product: C[C@H]1S[C@@H]2OCC[C@H]12
Reaction energy: -40 ± 2 kJ/mol

Reactant: CP(Cl)SC(C)(O)C(=S)S
Product: CC(=O)C(=S)S.CP(S)Cl
Reaction energy: 50 ± 3 kJ/mol

Reactant: CP(Cl)SC(C)(O)C(=S)S
Product: CP(Cl)SC1(C)OC1(S)S
Reaction energy: 98 ± 3 kJ/mol

Reactant: CP(Cl)SC(C)(O)C(=S)S
Product: C=PSC(C)(O)C(=S)S.Cl
Reaction energy: 173 ± 3 kJ/mol

Reactant: CP(Cl)SC(C)(O)C(=S)S
Product: CC(O)SP(C)Cl.S=C=S
Reaction energy: -9 ± 3 kJ/mol

Reactant: CP(Cl)SC(C)(O)C(=S)S
Product: C=C(SP(C)Cl)C(=S)S.O
Reaction energy: 71 ± 3 kJ/mol

Reactant: CP(Cl)SC(C)(O)C(=S)S
Product: CC(=O)SP(C)Cl.S=CS
Reaction energy: 48 ± 3 kJ/mol

Reactant: CP(Cl)SC(C)(O)C(=S)S
Product: C.CP(Cl)SC(=O)C(=S)S
Reaction energy: 37 ± 3 kJ/mol

Reactant: C=C1NCCC(Cl)(CC)O1
Product: C=C1NCC=C(CC)O1.Cl
Reaction energy: 79 ± 3 kJ/mol

Reactant: C=C1NCCC(Cl)(CC)O1
Product: CCC1(Cl)CCN=C(C)O1
Reaction energy: -61 ± 3 kJ/mol

Reactant: C=C1NCCC(Cl)(CC)O1
Product: C=C1NCCC(C)(CCl)O1
Reaction energy: 18 ± 3 kJ/mol

Reactant: C=C1NCCC(Cl)(CC)O1
Product: C=CC(Cl)(CC)OC(C)=N
Reaction energy: 36 ± 3 kJ/mol

Reactant: C=C1NCCC(Cl)(CC)O1
Product: C=NC(=C)OC(C)(Cl)CC
Reaction energy: 80 ± 3 kJ/mol

Reactant: C=C[SiH2]C.CC(=N)C(Cl)Cl
Product: C=C(NC(C)[SiH2]C)C(Cl)Cl
Reaction energy: -61 ± 3 kJ/mol

Reactant: C=C[SiH2]C.CC(=N)C(Cl)Cl
Product: C/[SiH]=C/CNC(C)C(Cl)Cl
Reaction energy: 29 ± 3 kJ/mol

Reactant: C=C[SiH2]C.CC(=N)C(Cl)Cl
Product: C[SiH2]C(C)C(Cl)(Cl)C(C)=N
Reaction energy: -113 ± 3 kJ/mol

Reactant: C=C[SiH2]C.CC(=N)C(Cl)Cl
Product: C[SiH2]C(CC(Cl)Cl)C(C)=N
Reaction energy: -119 ± 3 kJ/mol

Reactant: CC1(O)CON1.O=C=C=C=C=S
Product: C[C@]1(O)NO[C@H]1C(=S)C#CC=O
Reaction energy: -141 ± 9 kJ/mol

Reactant: F[C@]12C=C(S)[C@H]1C2
Product: FC1=CC(S)=CC1
Reaction energy: -194 ± 2 kJ/mol

Reactant: F[C@]12C=C(S)[C@H]1C2
Product: FC1=C[C@@]2(S)C[C@@H]12
Reaction energy: -9 ± 2 kJ/mol

Reactant: F[C@]12C=C(S)[C@H]1C2
Product: F[C@@]12C[C@@H]1[C@@H]1S[C@@H]12
Reaction energy: 7 ± 2 kJ/mol

Reactant: F[C@]12C=C(S)[C@H]1C2
Product: F[C@]12CC(=S)[C@H]1C2
Reaction energy: -75 ± 2 kJ/mol

Reactant: CC1(C(=O)O)CCCS1
Product: CC(CCC=S)=C(O)O
Reaction energy: 182 ± 3 kJ/mol

Reactant: CC1(C(=O)O)CCCS1
Product: CC1CCCS1.O=C=O
Reaction energy: -18 ± 3 kJ/mol

Reactant: CC1(C(=O)O)CCCS1
Product: C=CCC(C)(S)C(=O)O
Reaction energy: 86 ± 3 kJ/mol

Reactant: CC1(C(=O)O)CCCS1
Product: C=C1CCCS1.O[C]O
Reaction energy: 293 ± 3 kJ/mol

Reactant: CC1(C(=O)O)CCCS1
Product: OC1(O)CC12CCCS2
Reaction energy: 156 ± 3 kJ/mol

Reactant: C=C(F)C(C)C(C)C
Product: C#CC(C)C(C)C.F
Reaction energy: 112 ± 2 kJ/mol

Reactant: C=C(F)C(C)C(C)C
Product: C=C=C(C)C(C)C.F
Reaction energy: 104 ± 2 kJ/mol

Reactant: C=C(F)C(C)C(C)C
Product: C[C@H]1C[C@](C)(F)[C@H]1C
Reaction energy: -1 ± 2 kJ/mol

Reactant: C[C@H](/C=N/O)C[C@H](N)F
Product: CC(/C=N/O)CC=N.F
Reaction energy: 71 ± 3 kJ/mol

Reactant: C[C@H](/C=N/O)C[C@H](N)F
Product: C[C@H]1C[C@@H](F)N[C@H]1NO
Reaction energy: 5 ± 3 kJ/mol

Reactant: C[C@H](/C=N/O)C[C@H](N)F
Product: C[C@H](C#N)C[C@H](N)F.O
Reaction energy: -137 ± 3 kJ/mol

Reactant: C[C@H](/C=N/O)C[C@H](N)F
Product: C/C(=C\NO)CC(N)F
Reaction energy: 68 ± 3 kJ/mol

Reactant: C[C@H](/C=N/O)C[C@H](N)F
Product: CC(C)/C=N/O.N=CF
Reaction energy: 87 ± 3 kJ/mol

Reactant: CC[C@H]1OC[C@@H]1C=S
Product: C=O.CC/C=C/C=S
Reaction energy: 28 ± 2 kJ/mol

Reactant: CC[C@H]1OC[C@@H]1C=S
Product: C/C=C/OC/C=C/S
Reaction energy: 0 ± 2 kJ/mol

Reactant: CC[C@H]1OC[C@@H]1C=S
Product: C=CC=S.CCC=O
Reaction energy: 6 ± 2 kJ/mol

Reactant: CC[C@H]1OC[C@@H]1C=S
Product: CCC1OC/C1=C/S
Reaction energy: 9 ± 2 kJ/mol

Reactant: CC[C@H]1OC[C@@H]1C=S
Product: CC/C=C(\C=S)CO
Reaction energy: -53 ± 2 kJ/mol

Reactant: C/C(O)=C/SC(=S)CCF
Product: C/C([O-])=C/[S+]=C(\S)CCF
Reaction energy: 104 ± 3 kJ/mol

Reactant: C/C(O)=C/SC(=S)CCF
Product: CC1=CSC(CCF)SO1
Reaction energy: 48 ± 3 kJ/mol

Reactant: C/C(O)=C/SC(=S)CCF
Product: CC(=O)C=S.FCCC=S
Reaction energy: 121 ± 3 kJ/mol

Reactant: C/C(O)=C/SC(=S)CCF
Product: C=CC(=S)S/C=C(/C)O.F
Reaction energy: 54 ± 3 kJ/mol

Reactant: C/C(O)=C/SC(=S)CCF
Product: CC(O)C=S.FCC=C=S
Reaction energy: 169 ± 3 kJ/mol